Calculated relative energies of isomers, kcal/mol (gas phase, electronic energies; best shapes found)

| isomer | energy |
|---|---|
| O=C(/C=C\O)CCCl | 0.0 |
| O=C/C=C(\O)CCCl | 0.8 ± 0.6 |
| O=CCC(=O)CCCl | 6.0 ± 0.6 |
| OC1C=C(CCCl)O1 | 32.8 ± 0.6 |
| OC=C=C(O)CCCl | 35.6 ± 0.6 |

| isomer | energy |
|---|---|
| C/C(O)=C/C(=O)C(F)F | 0.0 |
| CC(=O)/C=C(\O)C(F)F | 0.5 ± 0.6 |
| CC1=CC(O)(C(F)F)O1 | 30.9 ± 0.6 |
| CC(O)=C=C(O)C(F)F | 36.3 ± 0.6 |

| isomer | energy |
|---|---|
| CC1=C=CN=CC(=O)N1 | 0.0 |
| CC1=NC([O-])=C[N+]2=C1C2 | 20.7 ± 0.6 |
| C=C1NC(=O)CN2C=C12 | 28.6 ± 0.7 |
| CC1=C2C=NCC(=O)N12 | 31.6 ± 0.7 |
| CC1=NC(=O)CN2C=C12 | 36.7 ± 0.6 |
| C=C(O)/N=C(/C)C1=C=N1 | 54.2 ± 0.6 |

| isomer | energy |
|---|---|
| CC1C=CC(SS)=CN1C | 0.0 |
| C/C=C/C=C(\C=N\C)SS | 12.6 ± 0.7 |
| CC/C=C/C(/C=N/C)=S=S | 14.1 ± 0.7 |
| CC/C=C\C(=C=NC)SS | 24.1 ± 0.7 |

| isomer | energy |
|---|---|
| C=C1OC=CC1C(=S)CF | 0.0 |
| C=C/C(=C\C=O)C(=S)CF | 3.0 ± 0.7 |
| FCC(=S)[C@]12C=CO[C@H]1C2 | 6.8 ± 0.7 |
| C=C1[O+]=CC/C1=C(/[S-])CF | 32.8 ± 0.7 |
| C=C1[O+]=CC/C1=C(\[S-])CF | 33.7 ± 2.1 |

| isomer | energy |
|---|---|
| C/C=N/CN(C)C=O | 0.0 |
| C=NC(C)N(C)C=O | 3.0 ± 0.6 |
| C=NC(O)C/N=C/C | 16.7 ± 0.6 |
| C/C=N/C=C/N(C)O | 52.3 ± 0.6 |
| C/C=N/CC1ON1C | 59.5 ± 0.6 |
| C=CNCC1ON1C | 64.9 ± 0.6 |